Loss of hydrogen, calculated barrier (gas phase, electronic energies; closed-shell steps only; machine-learned potential, ±0.5 kcal/mol)

(barrier; kcal/mol)
CNc1ncoc1Br | C=Nc1ncoc1Br.[H][H] | 103
CCC(C)[SiH2]O | CCC(C)[SiH]=O.[H][H] | 65
CN(C)C(N)S | CN(C)C(N)=S.[H][H] | 72
CBCC(C)(F)CC | CB1C[C@](C)(F)[C@H]1C.[H][H] | 46
BC/C(N)=N/C | BCC(=N)N=C.[H][H] | 64
CC(/C(O)=C(\N)S)N(C)C | C/C(=C(\O)C(N)=S)N(C)C.[H][H] | 68